Lowest calculated barriers found (gas phase, electronic energies; relative to separate molecules; products apart, ions in contact; closed-shell steps only)

Start: C/C=C(\Cl)C(C)(C)C
→ CCC1(Cl)CC1(C)C: ΔE 37 ± 2 kJ/mol, activation energy 353 ± 9 kJ/mol
→ C/C=C\Cl.C=C(C)C: ΔE 107 ± 2 kJ/mol, activation energy 452 ± 2 kJ/mol

* * *

Start: N/C(=C\N=O)[C@H](N)[C@@H](O)F
→ N=C(/C=N\O)[C@H](N)[C@@H](O)F: ΔE -29 ± 3 kJ/mol, activation energy 18 ± 3 kJ/mol  ([1,5] hydrogen shift)
→ F.N/C(=C\N=O)C(N)C=O: ΔE 44 ± 3 kJ/mol, activation energy 193 ± 3 kJ/mol  (loss of hydrogen fluoride)
→ NC/C(N)=C/N=O.O=CF: ΔE 50 ± 3 kJ/mol, activation energy 378 ± 3 kJ/mol

* * *

Start: N=C=C1CCPC1
→ N=CC12CCP1C2: ΔE -1 ± 2 kJ/mol, activation energy 250 ± 9 kJ/mol
→ C1=NC12CCPC2: ΔE 62 ± 2 kJ/mol, activation energy 272 ± 2 kJ/mol
→ N#CC1=CCPC1.[H][H]: ΔE 20 ± 2 kJ/mol, activation energy 274 ± 2 kJ/mol  (loss of hydrogen)

* * *

Start: CC1=CC1(O)C(=O)C=N
→ C=C1[C@H]2[C@@H](N)C(=O)[C@@]12O: ΔE -5 ± 3 kJ/mol, activation energy 171 ± 3 kJ/mol
→ Cc1c[nH+]cc([O-])c1O: ΔE -266 ± 3 kJ/mol, activation energy 177 ± 9 kJ/mol  ([1,4] shift of a group)
→ CC1=CC1=O.NC=C=O: ΔE 102 ± 3 kJ/mol, activation energy 213 ± 3 kJ/mol

* * *

Start: CC1C/C1=C(N)/C=C/O
→ C=C1C(N)=C[C@H](O)[C@H]1C: ΔE -145 ± 3 kJ/mol, activation energy 163 ± 9 kJ/mol  ([1,5] shift of a group)
→ C=CC/C=C(N)/C=C/O: ΔE -56 ± 3 kJ/mol, activation energy 289 ± 3 kJ/mol
→ CC1C=C1/C(N)=C/CO: ΔE 66 ± 3 kJ/mol, activation energy 378 ± 3 kJ/mol  ([1,5] hydrogen shift)

* * *

Start: C1=C/C(=C\C2CC2)[S+]=C1
→ C=CC/C=C1\C=CC=[S+]1: ΔE 15 ± 3 kJ/mol, activation energy 130 ± 3 kJ/mol
→ C1=CC(=C2CCC2)[S+]=C1: ΔE -1 ± 3 kJ/mol, activation energy 183 ± 3 kJ/mol
→ C=C[C@H]1C[C@@]12C=CC=[S+]2: ΔE 43 ± 3 kJ/mol, activation energy 275 ± 3 kJ/mol
→ C1=C[C@H]2[C@@H]3[CH+][C@]23S1.C=C: ΔE 251 ± 3 kJ/mol, activation energy 305 ± 3 kJ/mol  (loss of ethylene)

* * *

Start: NC1CPSC1.OCSN(S)S
→ CC(N)CSPOCSN(S)S: ΔE -71 ± 4 kJ/mol, activation energy 276 ± 4 kJ/mol

* * *

Start: CC/C(F)=C1/CCON=C1Br
→ Br.C/C=C(\F)C1=C=NOCC1: ΔE 242 ± 3 kJ/mol, activation energy 292 ± 3 kJ/mol  (loss of hydrogen bromide)
→ C=CC(/C(Br)=N\O)=C(\F)CC: ΔE 25 ± 3 kJ/mol, activation energy 328 ± 3 kJ/mol
→ C=C.CCC(F)=C=C(Br)N=O: ΔE 277 ± 3 kJ/mol, activation energy 331 ± 3 kJ/mol  (retro-[4+2] cycloaddition)
→ C/C=C(/F)C1=C(Br)NOCC1: ΔE 35 ± 3 kJ/mol, activation energy 401 ± 9 kJ/mol  ([1,5] hydrogen shift)

* * *

Start: CCC(F)(P)CC
→ CCC(=P)CC.F: ΔE 48 ± 2 kJ/mol, activation energy 208 ± 2 kJ/mol  (loss of hydrogen fluoride)
→ CCC(CC)=[PH2]F: ΔE 25 ± 2 kJ/mol, activation energy 223 ± 2 kJ/mol  ([1,2] shift of a group)
→ C/C=C(/P)CC.F: ΔE 50 ± 2 kJ/mol, activation energy 242 ± 2 kJ/mol  (loss of hydrogen fluoride)
→ C=C(P)CC.CF: ΔE 113 ± 2 kJ/mol, activation energy 442 ± 2 kJ/mol  (loss of fluoromethane)

* * *

Start: FC1CBCO1
→ C=COCBF: ΔE -71 ± 2 kJ/mol, activation energy 69 ± 2 kJ/mol
→ B1C=COC1.F: ΔE 21 ± 2 kJ/mol, activation energy 175 ± 2 kJ/mol  (loss of hydrogen fluoride)
→ FC1=[O+]C[BH2-]C1: ΔE 109 ± 2 kJ/mol, activation energy 180 ± 2 kJ/mol  (hydrogen shift)
→ B=COC(C)F: ΔE 208 ± 2 kJ/mol, activation energy 239 ± 2 kJ/mol
→ B=CC(F)OC: ΔE 179 ± 2 kJ/mol, activation energy 249 ± 2 kJ/mol

* * *

Start: C/C=C(/N(C)O)C(C)(C)NP
→ C/N=C(\C(C)O)C(C)(C)NP: ΔE -163 ± 3 kJ/mol, activation energy 183 ± 3 kJ/mol  ([1,3] shift of a group)
→ C=N/C(=C/C)C(C)(C)NP.O: ΔE -105 ± 3 kJ/mol, activation energy 217 ± 3 kJ/mol  (loss of water)
→ C.C/C=C(\C(C)=N/P)N(C)O: ΔE 37 ± 3 kJ/mol, activation energy 433 ± 3 kJ/mol  (loss of methane)

* * *

Start: C[SiH2]CC(=S)C(=O)O
→ C[Si@H]1CC(=S)[C@H](O)O1: ΔE -79 ± 2 kJ/mol, activation energy 221 ± 2 kJ/mol
→ C[SiH2]/C=C(\S)C(=O)O: ΔE 8 ± 2 kJ/mol, activation energy 242 ± 2 kJ/mol  ([1,3] hydrogen shift)
→ C[SiH2]/C=C(/S)C(=O)O: ΔE 11 ± 2 kJ/mol, activation energy 272 ± 2 kJ/mol  ([1,3] hydrogen shift)
→ C[SiH2]CC=S.O=C=O: ΔE -18 ± 2 kJ/mol, activation energy 317 ± 2 kJ/mol  (loss of carbon dioxide)